Lowest calculated barriers found (gas phase, no zero-point energy; reactants and products apart; closed-shell steps only; ±0.6 kcal/mol)

BO.O=C=NCc1ccc(F)cc1

| product | barrier (kcal/mol) | reaction energy (kcal/mol) | kind |
|---|---|---|---|
| O=CN(BO)Cc1ccc(F)cc1 | 10 | -50 | addition |

N/C=N/C#CC#CF

| product | barrier (kcal/mol) | reaction energy (kcal/mol) | kind |
|---|---|---|---|
| N=CNC#CC#CF | 48 | 6 | [1,3] hydrogen shift |
| N=CN=C=CC#CF | 90 | 3 | [1,5] hydrogen shift |

CCNC(C)=C=CSC

| product | barrier (kcal/mol) | reaction energy (kcal/mol) | kind |
|---|---|---|---|
| CC/N=C(C)/C=C/SC | 42 | -19 | [1,3] hydrogen shift |
| C#C/C(C)=N/CC.CS | 44 | 23 | loss of methanethiol |
| C#CC(C)NCC.C=S | 50 | 34 |  |
| CC#CCSC.CC=N | 51 | 17 |  |
| C=C.CS/C=C/C(C)=N | 53 | 1 | loss of ethylene |
| CCN/C(C)=C(\C)C=S | 64 | -25 | [1,3] shift of a group |

COCCN=C=O.S

| product | barrier (kcal/mol) | reaction energy (kcal/mol) | kind |
|---|---|---|---|
| COCCNC(=O)S | 37 | -14 | addition |
| COCC/N=C(/O)S | 41 | -1 | addition |

O=C=NCc1ccc(F)cc1

| product | barrier (kcal/mol) | reaction energy (kcal/mol) | kind |
|---|---|---|---|
| C=C1C=CC(F)=CC1OC#N | 58 | 53 | [3,3] sigmatropic shift |
| O=C1N=C[C@@H]2C=CC(F)=C[C@@H]12 | 81 | 37 |  |
| O=C=N/C=C1\C=CC(F)=CC1 | 89 | 27 | [1,3] hydrogen shift |
| O[C]/N=C\c1ccc(F)cc1 | 92 | 47 | [1,4] hydrogen shift |
| O=C=NC=C1C=CC(F)C=C1 | 96 | 23 | [1,5] hydrogen shift |
| O=C=N/C=C1/C=CC(F)=CC1 | 102 | 25 | hydrogen shift |

CC1C(O)=C1F.O=C1C=PC1

| product | barrier (kcal/mol) | reaction energy (kcal/mol) | kind |
|---|---|---|---|
| C/C=C(\F)[C@@]1(O)[C@H]2C(=O)CP21 | 9 | -71 |  |
| C[C@@H]1C(=O)[C@]1(F)[C@@H]1P2C[C@]12O | 21 | -26 |  |

CS.O=C=NCCl

| product | barrier (kcal/mol) | reaction energy (kcal/mol) | kind |
|---|---|---|---|
| CSC(=O)NCCl | 29 | -24 | addition |
| O=C(CS)NCCl | 69 | -21 | addition |

CC/C(C)=C(/N)NCNC

| product | barrier (kcal/mol) | reaction energy (kcal/mol) | kind |
|---|---|---|---|
| C=N/C(N)=C(/C)CC.CN | 54 | 19 | loss of methylamine |